Easiest calculated reactions found for O=CCF, by partner (electronic energies, gas phase; reactants and products apart; closed-shell steps only; machine-learned potential)

barrier and reaction energy in kcal/mol
hydroxyborane → OBOCCF   16.2 ± 0.4   -57.0 ± 0.4
methylamine → CNC(O)CF   20.3 ± 0.4   -18.2 ± 0.4
phenol → O=C1C=CC=C[C@@H]1[C@H](O)CF   21.7 ± 0.8   -1.0 ± 0.8
1,3-butadiene → FCC1CC=CCO1   25.5 ± 0.6   -27.4 ± 0.6
ammonia → NC(O)CF   26.8 ± 0.3   -14.8 ± 0.3
methyl azide → CN1N=NC(CF)O1   29.8 ± 0.6   10.5 ± 0.6
pyridine → FC[C@@H]1O[C@H]2C=C[C@@H]1N=C2   39.1 ± 0.7   13.5 ± 0.7
hydrogen cyanide → N=CO/C=C/F   39.6 ± 0.4   1.9 ± 0.4
boron trifluoride → CC(=O)F.FB(F)F   61.3 ± 0.6   -25.7 ± 0.6